Reactions found by calculation (gas phase, electronic energies; relative to separate molecules; machine-learned potential, ±0.03 eV)

CC#CCB[OH:3].C[N:1](C)[BH:2]O → CC#CCB[O:3][BH-:2](O)[NH+:1](C)C (addition): broken O3-H4; formed N1-H4, B2-O3; activation energy 0.94 eV, ΔE = -0.57 eV

CN(C)[BH:1]O.C[C:2]#[C:3]CBO → CN(C)[B:1](O)/[C:2](C)=[CH:3]/CBO (addition): broken B1-H4; formed B1-C2, H4-C3; activation energy 1.53 eV, ΔE = -1.60 eV